Lowest calculated barriers found (gas phase, electronic energies; reactants and products apart; closed-shell steps only; from a machine-learned potential)

reactant: C=CCO.NO
product: CC(CO)NO
barrier: 187 ± 2 kJ/mol
reaction energy: -106 ± 2 kJ/mol

reactant: C=CCO.NO
product: CC(CO)ON
barrier: 188 ± 2 kJ/mol
reaction energy: -92 ± 2 kJ/mol

reactant: C=CCO.NO
product: OCCCNO
barrier: 214 ± 2 kJ/mol
reaction energy: -86 ± 2 kJ/mol

reactant: C=CCO.NO
product: NOCCCO
barrier: 224 ± 2 kJ/mol
reaction energy: -71 ± 2 kJ/mol

reactant: CC(=O)C(O)(O)CO
product: C=O.CC(O)=C(O)O
barrier: 186 ± 1 kJ/mol
reaction energy: 152 ± 1 kJ/mol

reactant: CC(=O)C(O)(O)CO
product: CC(=O)C(=O)CO.O
barrier: 193 ± 1 kJ/mol
reaction energy: 50 ± 1 kJ/mol

reactant: CC(=O)C(O)(O)CO
product: CC(=O)/C(O)=C/O.O
barrier: 284 ± 1 kJ/mol
reaction energy: 57 ± 1 kJ/mol

reactant: CC(=O)C(O)(O)CO
product: C=C(O)C(O)(O)CO
barrier: 300 ± 1 kJ/mol
reaction energy: 50 ± 1 kJ/mol

reactant: CC(=O)C(O)(O)CO
product: CC(=O)C(=O)O.CO
barrier: 377 ± 1 kJ/mol
reaction energy: 30 ± 1 kJ/mol

reactant: C=C1N[C@H](C)[C@]([SiH3])(CC)O1
product: C/C=C(\[SiH3])C(C)NC(C)=O
barrier: 181 ± 3 kJ/mol
reaction energy: -73 ± 3 kJ/mol

reactant: C=C1N[C@H](C)[C@]([SiH3])(CC)O1
product: C/C=C(/[SiH3])C(C)NC(C)=O
barrier: 193 ± 4 kJ/mol
reaction energy: -75 ± 3 kJ/mol

reactant: C=C1N[C@H](C)[C@]([SiH3])(CC)O1
product: CC[C@]1([SiH2-])OC(C)=[NH+][C@@H]1C
barrier: 207 ± 3 kJ/mol
reaction energy: 140 ± 3 kJ/mol

reactant: C=C1N[C@H](C)[C@]([SiH3])(CC)O1
product: CC[C@]1([SiH3])OC(C)=N[C@@H]1C
barrier: 262 ± 3 kJ/mol
reaction energy: -62 ± 3 kJ/mol

reactant: C=C1N[C@H](C)[C@]([SiH3])(CC)O1
product: C=C=N[C@H](C)[C@](O)([SiH3])CC
barrier: 339 ± 3 kJ/mol
reaction energy: 81 ± 3 kJ/mol

reactant: C=CCC(C)=O.c1ccoc1
product: C=CC[C@]1(C)O[C@H]2C=C[C@@H]1O2
barrier: 126 ± 2 kJ/mol
reaction energy: 25 ± 2 kJ/mol

reactant: C=CCC(C)=O.c1ccoc1
product: C=CCC(=C)OC1CC=CO1
barrier: 205 ± 2 kJ/mol
reaction energy: 32 ± 2 kJ/mol

reactant: C=CCC(C)=O.c1ccoc1
product: CC(=O)C/C=C/C1C=CCO1
barrier: 229 ± 2 kJ/mol
reaction energy: -20 ± 2 kJ/mol

reactant: C=CCC(C)=O.c1ccoc1
product: C=CCC(=O)CC1C=CCO1
barrier: 246 ± 2 kJ/mol
reaction energy: -13 ± 2 kJ/mol

reactant: C=CCC(C)=O.c1ccoc1
product: C=CC[C@](C)(O)[C@@H]1C=C=CO1
barrier: 351 ± 2 kJ/mol
reaction energy: 245 ± 2 kJ/mol